Computed reactions and their energies (gas phase, no zero-point energy; reactants and products apart; from a machine-learned potential, ±0.03 eV)

FP1CC1.O=C(F)C1CC1

| product | reaction energy (eV) |
|---|---|
| O=C(C1CC1)P1(F)(F)CC1 | 0.03 |
| C=C.FP1OC1(F)C1CC1 | 0.71 |
| FP1CCC(F)(C2CC2)O1 | -1.81 |
| FP1CCOC1(F)C1CC1 | -0.44 |